Isomers by computed energy, kJ/mol (electronic energies, gas phase; best shapes found; ±2 kJ/mol)

| isomer | energy |
|---|---|
| C=C(C)CN(C)C=O | 0 |
| C/N=C/OC=C(C)C | 68 |
| C=C(C)CO/C=N/C | 76 |

| isomer | energy |
|---|---|
| CCC/C(Cl)=C/C=O | 0 |
| CCC/C(Cl)=C\C=O | 2 |
| CCCC(Cl)=C=CO | 103 |